Calculated barriers for different R in [R]C1CCC(C#N)C1=O ([1,3] hydrogen shift) (gas phase, electronic energies; closed-shell steps only; lowest routes found; ±0.8 kcal/mol)

R = allyl: C=CC[C@@H]1CC[C@@H](C#N)C1=O → C=CCC1CCC(C#N)=C1O

barrier, kcal/mol
N#C[C@@H]1CC[C@@H](C(F)(F)F)C1=O → N#CC1=C(O)C(C(F)(F)F)CC1: 72.6
N#C[C@@H]1CC[C@@H](Cl)C1=O → N#CC1=C(O)C(Cl)CC1: 73.2
C=CC[C@@H]1CC[C@@H](C#N)C1=O → C=CCC1CCC(C#N)=C1O: 73.0
N#CC1CCCC1=O → N#CC1=C(O)CCC1: 71.8
N#C[C@@H]1CC[C@@H](CC(=O)O)C1=O → N#CC1=C(O)C(CC(=O)O)CC1: 72.5